Easiest reactions found, calculated (gas phase, no zero-point energy; products apart; closed-shell steps only; from a machine-learned potential, ±0.6 kcal/mol)

Start: OC[C@@H]1OCC[C@@H]1[SiH3]

| product | barrier (kcal/mol) | reaction energy (kcal/mol) |
|---|---|---|
| C1C[C@@H]2[SiH2]OC[C@@H]2O1.[H][H] | 42.4 | -8.7 |
| [SiH3]OCC1CCCO1 | 60.5 | -22.3 |
| O/C=C\C([SiH3])CCO | 69.8 | 8.7 |
| CC1=CCCO1.O[SiH3] | 74.4 | -15.7 |
| C[C@@H]1OCC[C@@H]1[SiH2]O | 76.4 | -43.2 |
| C=C1OCCC1[SiH3].O | 77.5 | 6.4 |
| OC/C=C(/[SiH3])CCO | 79.8 | 9.0 |
| C=O.[SiH3]C1CCOC1 | 97.3 | 22.9 |

Start: O=COCCCc1ccccc1

| product | barrier (kcal/mol) | reaction energy (kcal/mol) |
|---|---|---|
| C=CCc1ccccc1.O=CO | 55.4 | 16.0 |

Start: CCC(OC(C)=O)c1cccs1

| product | barrier (kcal/mol) | reaction energy (kcal/mol) |
|---|---|---|
| C/C=C/c1cccs1.CC(=O)O | 48.2 | 12.1 |
| CC/C=C1\SC=CC1OC(C)=O | 48.2 | 19.2 |
| C=C.CC(=O)O/C=C1/CC=CS1 | 70.7 | 48.0 |

Start: CBN(C)C(C)(C)C=O

| product | barrier (kcal/mol) | reaction energy (kcal/mol) |
|---|---|---|
| C=NBC.CC(C)=CO | 63.2 | 30.7 |
| CB1C(O)C(C)(C)N1C | 74.0 | 2.0 |
| C=C(C)C=O.CBNC | 88.3 | 12.4 |
| C[BH-](C=O)[N+](C)=C(C)C | 89.1 | 17.6 |
| C=NBC.CC1(C)CO1 | 89.6 | 41.9 |

Start: CC(C)C(=S)C1=CC1

| product | barrier (kcal/mol) | reaction energy (kcal/mol) |
|---|---|---|
| C=CC1=C(C(C)C)S1 | 23.9 | -7.7 |
| CC1CC2(CC2)C1=S | 58.2 | -23.2 |
| CC(C)=C(S)C1=CC1 | 61.3 | 1.3 |
| CC(C)C(S)=C1C=C1 | 73.0 | 9.7 |

Start: CC(C)(C)CC(=[OH+])C(N)=O

| product | barrier (kcal/mol) | reaction energy (kcal/mol) |
|---|---|---|
| CC(C)(C)CC(=O)C(=[NH2+])O | 1.3 | -8.9 |
| CC(C)(C)CC(=O)C([NH3+])=O | 16.4 | 4.2 |
| CC(C)(C)CC(=[OH+])C(=N)O | 62.4 | 13.9 |